Computed reactions and their energies (gas phase, electronic energies; relative to the pair in contact; products in contact; closed-shell steps only)

reaction, reaction energy (kJ/mol)
O=C1C=CC(=O)C(OC(F)(F)F)=C1.[Br-]>>FC(F)(F)Br.O=C1C=CC(=O)C([O-])=C1  95 ± 4
O=C1C=CC(=O)C(OC(F)(F)F)=C1.[Br-]>>O=C=C/C(OC(F)(F)F)=C([O-])\C=C/Br  228 ± 4
O=C1C=CC(=O)C(OC(F)(F)F)=C1.[Br-]>>O=C=C/C=C([O-])\C(=C/Br)OC(F)(F)F  245 ± 4
O=C1C=CC(=O)C(OC(F)(F)F)=C1.[Br-]>>O=C=C(/C=C([O-])\C=C/Br)OC(F)(F)F  233 ± 4
O=C1C=CC(=O)C(OC(F)(F)F)=C1.[Br-]>>O=C(C=C=C([O-])OC(F)(F)F)/C=C\Br  190 ± 4
COCC1=CC(=O)C=CC1=O.[Br-]>>CBr.O=C1C=CC(=O)C(C[O-])=C1  161 ± 4
COCC1=CC(=O)C=CC1=O.[Br-]>>COCBr.O=C1C=C=C([O-])C=C1  270 ± 4
CC1=CC(=O)C=CC1=O.[Br-]>>CC(=C\Br)/C([O-])=C\C=C=O  245 ± 3
CC1=CC(=O)C=CC1=O.[Br-]>>C/C(C=C=O)=C([O-])/C=C/Br  242 ± 3
CC1=CC(=O)C=CC1=O.[Br-]>>C/C(Br)=C\C([O-])=C/C=C=O  244 ± 3
CC1=CC(=O)C=CC1=O.[Br-]>>CC(=C=O)/C=C([O-])\C=C/Br  271 ± 4
CC1=CC(=O)C=CC1=O.[Br-]>>CBr.O=C1C=C=C([O-])C=C1  292 ± 3
Cc1ccc(C2=CC(=O)C=CC2=O)cc1.[Cl-]>>Cc1ccc(/C(Cl)=C/C([O-])=C\C=C=O)cc1  229 ± 5
Cc1ccc(C2=CC(=O)C=CC2=O)cc1.[Cl-]>>Cc1ccc(Cl)cc1.O=C1C=C=C([O-])C=C1  273 ± 5
O=C1C=CC(=O)C(O)=C1.[Cl-]>>O=C=C/C=C([O-])\C(O)=C/Cl  217 ± 3
O=C1C=CC(=O)C(O)=C1.[Cl-]>>O=C=C/C=C([O-])\C=C(\O)Cl  263 ± 3
O=C1C=CC(=O)C(O)=C1.[Cl-]>>O=C=C(O)/C=C([O-])\C=C/Cl  269 ± 3
O=C1C=CC(=O)C(Cc2ccccc2)=C1.[Cl-]>>O=C=C/C(Cc1ccccc1)=C([O-])\C=C/Cl  214 ± 5
C#CC1=CC(=O)C=CC1=O.[Cl-]>>O=C1C=CC([O-])=CC1=C=CCl  26 ± 3
C#CC1=CC(=O)C=CC1=O.[Cl-]>>C#C/C(Cl)=C/C([O-])=C\C=C=O  221 ± 3
CC#CC1=CC(=O)C=CC1=O.[Cl-]>>CC(Cl)=C=C1C=C([O-])C=CC1=O  23 ± 4
CC#CC1=CC(=O)C=CC1=O.[Cl-]>>CC#C/C(C=C=O)=C([O-])/C=C\Cl  191 ± 4
CC#CC1=CC(=O)C=CC1=O.[Cl-]>>CC#CC(=C=O)/C=C([O-])\C=C/Cl  215 ± 4
C=CC1=CC(=O)C=CC1=O.[Cl-]>>O=C1C=CC([O-])=C/C1=C\CCl  25 ± 3
C=CC1=CC(=O)C=CC1=O.[Cl-]>>C=CC(=C/Cl)/C([O-])=C\C=C=O  224 ± 3
C=CC1=CC(=O)C=CC1=O.[Cl-]>>C=CCl.O=C1C=C=C([O-])C=C1  270 ± 3
O=C1C=CC(=O)C=C1.[Cl-]>>O=C1C=[C-]C(O)(Cl)C=C1  212 ± 3
O=C1C=CC(=O)C=C1.[Cl-]>>O=C1C=[C-]C(O)=CC1Cl  211 ± 3
O=C1C=CC(=O)C=C1.[Cl-]>>O=C=C/C=C([O-])\C=C/Cl  232 ± 3
O=C1C=CC(=O)C=C1.[Cl-]>>[O-]C1=C2[C@H](Cl)[C@]2(O)C=C1  275 ± 3
COCC1=CC(=O)C=CC1=O.[Cl-]>>CO/C=C1\C=C([O-])C=CC1=O.Cl  74 ± 4
COCC1=CC(=O)C=CC1=O.[Cl-]>>COC/C(Cl)=C/C([O-])=C\C=C=O  230 ± 4
COCC1=CC(=O)C=CC1=O.[Cl-]>>COC/C(C=C=O)=C([O-])/C=C\Cl  209 ± 4
O=C1C=CC(=O)C(C(F)F)=C1.[Cl-]>>O=C1C=CC(=O)C(=C(F)F)C1.[Cl-]  43 ± 4
O=C1C=CC(=O)C(C(F)F)=C1.[Cl-]>>O=C=C/C(=C([O-])\C=C/Cl)C(F)F  195 ± 4
O=C1C=CC(=O)C(C(F)F)=C1.[Cl-]>>O=C=C(/C=C([O-])\C=C/Cl)C(F)F  223 ± 4
O=C1C=CC(=O)C(C(F)F)=C1.[Cl-]>>FC(F)Cl.O=C1C=C=C([O-])C=C1  327 ± 9